Addition, calculated (electronic energies, gas phase; relative to separate molecules)

(barrier, reaction energy; kcal/mol)
CC(=O)/C=C/C(=O)O.O=[O+][O-] → O=C(O)/C=C/C(=O)COOO: 29.0 ± 2.1, -38.7 ± 0.4
C=NC(C)Br.NN1C=CO1 → C/C(Br)=N/CC1CN(N)O1: 30.6 ± 0.7, -35.5 ± 0.7
CC(P)CF.CN/C(O)=C/O → CN[C@H](O)[C@@H](O)P[C@@H](C)CF: 45.7 ± 2.1, -21.4 ± 0.8
CC(=O)/C=C/OC(F)(F)F.CCO → CCOC(CC(C)=O)OC(F)(F)F: 46.6 ± 0.9, -23.0 ± 0.9
CC/C=C/C(C)=O.CN → CCC(/C=C(/C)O)CN: 52.0 ± 0.6, -16.6 ± 0.6
C=CC(=O)C[Si](C)(C)C.[SiH4] → C=CC(C[Si](C)(C)C)O[SiH3]: 36.9 ± 0.7, -32.5 ± 0.7